Easiest reactions found, calculated (gas phase, electronic energies; reactants and products apart; closed-shell steps only)

Reactions of CPC1(S)CC1.O/C=C/NS

| product | barrier (kcal/mol) | reaction energy (kcal/mol) | kind |
|---|---|---|---|
| CPC1(SC(O)CNS)CC1 | 42.5 ± 0.8 | -22.4 ± 0.8 | addition |

* * *

Reactions of CC(CO)NCS

| product | barrier (kcal/mol) | reaction energy (kcal/mol) | kind |
|---|---|---|---|
| CC(CO)[NH2+]C[S-] | 32.1 ± 0.5 | +20.4 ± 0.5 | [1,3] hydrogen shift |
| C=NC(C)CO.S | 40.2 ± 0.5 | +16.5 ± 0.5 | loss of hydrogen sulfide |
| C=C(C)NCS.O | 78.1 ± 0.5 | +5.7 ± 0.5 | loss of water |
| C.OC/C=N/CS | 87.3 ± 2.1 | +15.4 ± 0.5 | loss of methane |
| C=O.CCNCS | 100.6 ± 0.5 | +21.1 ± 0.5 | loss of formaldehyde |

* * *

Reactions of C/C=N\P(C)Br.CO/C=C/CN

| product | barrier (kcal/mol) | reaction energy (kcal/mol) | kind |
|---|---|---|---|
| CCN(C(/C=C\N)OC)P(C)Br | 30.3 ± 0.8 | -25.8 ± 0.8 | addition |
| C=CN(C(CCN)OC)P(C)Br | 38.5 ± 0.8 | -20.6 ± 0.8 | addition |

* * *

Reactions of CCCCCCCC=N

| product | barrier (kcal/mol) | reaction energy (kcal/mol) | kind |
|---|---|---|---|
| CCC[C@@H]1CCC[C@@H]1N | 88.4 ± 0.6 | -11.5 ± 0.6 |  |
| CCCCCC/C=C/N | 90.2 ± 0.6 | +1.7 ± 0.6 | [1,3] hydrogen shift |
| C=CC=N.CCCCC | 95.1 ± 2.1 | +20.4 ± 0.6 |  |
| C#N.CCCCCCC | 101.6 ± 0.6 | +8.7 ± 0.6 | loss of hydrogen cyanide |

* * *

Reactions of FC1=C2O[C@@H](Cl)C[C@H]12

| product | barrier (kcal/mol) | reaction energy (kcal/mol) | kind |
|---|---|---|---|
| C=CCl.O=C1C=C1F | 24.9 ± 0.6 | -9.4 ± 0.6 | retro-[4+2] cycloaddition |
| Cl.FC1=C2OC=CC12 | 51.5 ± 0.6 | +16.9 ± 0.6 | loss of hydrogen chloride |

* * *

Reactions of COC(=N)C=O.NOC#CO

| product | barrier (kcal/mol) | reaction energy (kcal/mol) | kind |
|---|---|---|---|
| COC(=N)C(O)C(=C=O)ON | 1.2 ± 0.8 | -53.8 ± 0.8 | addition |